Calculated reactions (electronic energies, gas phase; relative to separate molecules; ±0.4 kcal/mol)

C[N:2]=[CH2:1].C[SH:3]>>C[NH:2][CH2:1][S:3]C
broken S3-H4; formed C1-S3, N2-H4
barrier 26.5 kcal/mol

C[N:2]=[CH2:1].C[SH:3]>>C[N:2]([CH3:1])[S:3]C
broken S3-H4; formed C1-H4, N2-S3
barrier 73.0 kcal/mol

C[N:2]=[CH2:1].[CH3:3][SH:4]>>C[N:2]([CH2:1][SH:4])[CH3:3]
broken C3-S4; formed C1-S4, N2-C3
barrier 74.3 kcal/mol